Isomers by computed energy, kcal/mol (gas phase, electronic energies; best shapes found; machine-learned potential)

| isomer | energy |
|---|---|
| O=C=NC/C=C(\O)N=O | 0.0 |
| O=NC(=O)C1CNC1=O | 9.0 ± 2.1 |
| NCC(=C=O)C(=O)N=O | 14.4 ± 2.1 |
| C=[NH+]/C([O-])=C\C(=O)N=O | 20.6 ± 2.1 |

| isomer | energy |
|---|---|
| C/C(=C\Cl)C(=O)CN | 0.0 |
| CC1=COC1(Cl)CN | 25.2 ± 0.6 |
| CC1=C(CN)OC1Cl | 25.7 ± 0.6 |

| isomer | energy |
|---|---|
| CSC(=O)OC=O | 0.0 |
| COC(=O)SC=O | 8.4 ± 0.5 |
| COC(=S)OC=O | 19.9 ± 0.5 |

| isomer | energy |
|---|---|
| C=C(CC)NC(C)=S | 0.0 |
| C/C=C(\N)CC(C)=S | 5.7 ± 0.6 |
| C=C(CC)/N=C(\C)S | 7.8 ± 0.6 |
| C=C([S-])/[NH+]=C(\C)CC | 24.9 ± 0.6 |

| isomer | energy |
|---|---|
| C[C@@H]1C=NC[C@H]1CCl | 0.0 |
| C[C@@H]1C=NC[C@@H]1CCl | 1.0 ± 0.6 |
| CC1CNC/C1=C\Cl | 9.7 ± 0.6 |
| C=C(CCl)C(C)C=N | 15.3 ± 0.6 |
| C[C@@H]1C=N[C@@]1(C)CCl | 19.6 ± 0.6 |
| C[C@@H]1C=N[C@]1(C)CCl | 20.1 ± 0.6 |

| isomer | energy |
|---|---|
| CS[C@@H]1C[C@H](CO)[C@@H](C)C1 | 0.0 |
| CC[C@@H]1CO[C@@](C)(SC)C1 | 1.8 ± 0.7 |
| C=C(CC(CC)CO)SC | 14.5 ± 0.7 |